Calculated reactions and barriers (gas phase, electronic energies; products apart; machine-learned potential, ±0.02 eV)

CC(C(O)=C=C[OH:2])=[NH:1]>>CC(C(O)=C=C[O-:2])=[NH2+:1]
broken O2–H3; formed N1–H3
barrier 0.81 eV; energy change 0.74 eV

CC(=N)[C:1](=C=C[OH:3])[OH:2]>>CC(=N)[C:1]#CC=[O:3].[OH2:2]
broken C1–O2, O3–H4; formed O2–H4
barrier 1.69 eV; energy change 0.56 eV

CC(=N)C([OH:1])=[C:2]=CO>>CC(=N)C(=[O:1])/[CH:2]=C/O
broken O1–H3; formed C2–H3
barrier 1.99 eV; energy change -1.06 eV